Isomers, calculated energies in kcal/mol (electronic energies, gas phase; best shapes found; machine-learned potential)

C[C@H]1[C@@H](O)C=N[C@@H](S)C1(C)C  0.0
CCC(C)(C)C(S)/N=C\C=O  12.9 ± 0.8
CC(C)[C@@H](C)[C@@H](O)/C=N\C=S  13.9 ± 0.8
C[C@H]1[C@@H](O)C=[NH+][C@@H]([S-])C1(C)C  17.9 ± 0.8
C[C@H]1[C@@H](O)[C]N[C@@H](S)C1(C)C  31.1 ± 0.8

---

CC(=N)/C(NN)=C(/N)F  0.0
C=C(N)/C(NN)=C(/N)F  8.3 ± 0.6
N=C1C[C@](N)(F)[C@H]1NN  9.9 ± 0.6
C/C(N)=C(\[N-]N)C(=[NH2+])F  36.6 ± 2.1
C/C(N)=C(\N[NH-])C(=[NH2+])F  47.0 ± 2.1

---

C=C(C)/C(C(=S)Cl)=C(\C)N  0.0
C=C(N)C1=C(Cl)SC1(C)C  9.1 ± 0.7
C=C(N)C(C(=S)Cl)=C(C)C  11.2 ± 0.7
C=C(C)/C(C(C)=N)=C(/S)Cl  12.1 ± 0.7

---

CNC1NCCS/C1=N\O  0.0
CNC1NCCS/C1=[NH+]\[O-]  10.9 ± 0.7
CN[C@H]1N2CCS[C@]12NO  23.6 ± 0.7
C/N=C/NCCS[C]NO  34.5 ± 0.7

---

CC(CF)C(=O)[SiH2]S  0.0
C/C(CF)=C(\O)[SiH2]S  2.2 ± 0.6
C[C@H](CF)[C@@]1(O)[SiH2]S1  13.3 ± 0.6

---

C/C=C1\N=CCC(=O)C1C  0.0
C=C1/C(=C/C)N=CCC1O  13.5 ± 0.7
C=C1C(CC)=NC=CC1O  14.2 ± 0.7
C=CC(=C/C)/N=C\CC=O  27.6 ± 0.7

---

C#CCC1N=NN=C1[O-]  0.0
C#CC/C=C(\[O-])N=[N+]=[N-]  21.2 ± 0.6
C#CC/C=C1/N=N[N-]O1  34.5 ± 0.6

---

C[C@H]1C[Si@@H](C)C[Si](C)(C)O1  0.0
C[SiH]1C[Si](C)(C)OC1(C)C  6.7 ± 0.7
CC1CC[SiH2]C[Si](C)(C)O1  10.7 ± 0.7
C=C(C)O[Si](C)(C)C[SiH2]C  24.5 ± 0.7

---

CCCN(C)C(C=O)OC  0.0
CCCN(C)/C(=C\O)OC  4.3 ± 0.7
CCC[NH+](C)C([C-]=O)OC  58.1 ± 0.8

---

N/C(O)=N/COC=O  0.0
NC(=O)N1COCO1  41.1 ± 0.6
N=C(O)N1COCO1  57.5 ± 0.6
N=C([O-])[NH+]1COCO1  74.0 ± 0.6